Calculated reactions, lowest barriers found (gas phase, electronic energies; relative to separate molecules; products apart, ions in contact; from a machine-learned potential)

{"reactant": "CCC(=C=C(C)O)CS", "reactions_kj_mol": [{"product": "CC/C(=C\\C(C)=O)CS", "barrier": 190, "reaction_energy": -100, "error": 3, "type": "[1,3] hydrogen shift"}, {"product": "C=S.CCC#CC(C)O", "barrier": 190, "reaction_energy": 135, "error": 3}, {"product": "CC.CC(=O)C#CCS", "barrier": 340, "reaction_energy": 67, "error": 3, "type": "loss of ethane"}, {"product": "C.CCC(=C=C=O)CS", "barrier": 389, "reaction_energy": 54, "error": 3, "type": "loss of methane"}]}

{"reactant": "CC#C[SiH](O)N(C)O", "reactions_kj_mol": [{"product": "CC#CN(C)[SiH](O)O", "barrier": 173, "reaction_energy": -253, "error": 2}, {"product": "CC#C[Si](O)(O)NC", "barrier": 183, "reaction_energy": -351, "error": 2}, {"product": "C=N[SiH](O)C#CC.O", "barrier": 235, "reaction_energy": -91, "error": 2, "type": "loss of water"}, {"product": "C#CC.CN(O)[SiH]=O", "barrier": 256, "reaction_energy": 201, "error": 2}, {"product": "C/C=C1/ON(C)[SiH]1O", "barrier": 284, "reaction_energy": 17, "error": 2}, {"product": "CC#C/[Si](O)=N\\C.O", "barrier": 326, "reaction_energy": -18, "error": 2, "type": "loss of water"}]}

{"reactant": "CC(N=C=N)NO", "reactions_kj_mol": [{"product": "C/C=N/O.N#CN", "barrier": 123, "reaction_energy": 17, "error": 2}, {"product": "C/C=N\\O.N#CN", "barrier": 123, "reaction_energy": 17, "error": 2}, {"product": "C/C=N\\C#N.NO", "barrier": 174, "reaction_energy": 68, "error": 2}, {"product": "CC(/N=C/[NH-])[NH+]=O", "barrier": 194, "reaction_energy": 174, "error": 2, "type": "[1,5] hydrogen shift"}, {"product": "C/C=N\\O.N=C=N", "barrier": 210, "reaction_energy": 32, "error": 2}, {"product": "CC(NO)NC#N", "barrier": 225, "reaction_energy": -22, "error": 2}, {"product": "CC(=N)N=C=N.O", "barrier": 267, "reaction_energy": -125, "error": 2, "type": "loss of water"}, {"product": "CC1NOC(=N)N1", "barrier": 272, "reaction_energy": -64, "error": 2}, {"product": "C/C(N)=N/C(=N)O", "barrier": 294, "reaction_energy": -264, "error": 2}]}

{"reactant": "CCOC(S)C(C)C", "reactions_kj_mol": [{"product": "CC(C)C=S.CCO", "barrier": 159, "reaction_energy": 72, "error": 2, "type": "loss of ethanol"}, {"product": "CCOC=C(C)C.S", "barrier": 237, "reaction_energy": 82, "error": 2, "type": "loss of hydrogen sulfide"}, {"product": "C=C.CC(C)C(O)S", "barrier": 298, "reaction_energy": 77, "error": 2, "type": "loss of ethylene"}]}

{"reactant": "[S-]CCc1ccccc1", "reactions_kj_mol": [{"product": "C=Cc1ccccc1.[SH-]", "barrier": 166, "reaction_energy": 31, "error": 3}, {"product": "S[CH-]Cc1ccccc1", "barrier": 266, "reaction_energy": 163, "error": 3, "type": "[1,2] hydrogen shift"}, {"product": "C=C.[S-]c1ccccc1", "barrier": 268, "reaction_energy": 46, "error": 3, "type": "loss of ethylene"}, {"product": "[CH-]=C/C=C1\\C=CSCC1", "barrier": 476, "reaction_energy": 313, "error": 3, "type": "shift of a group"}]}

{"reactant": "C=C=C(C)OC(Cl)/C=N\\S", "reactions_kj_mol": [{"product": "C=CC1(C)OC(Cl)=CN=[SH]1", "barrier": 151, "reaction_energy": 6, "error": 3}, {"product": "CC#CC.O=C(Cl)/C=N\\S", "barrier": 171, "reaction_energy": -28, "error": 3}, {"product": "C=C(C(C)=O)N(S)/C=C/Cl", "barrier": 178, "reaction_energy": -107, "error": 3, "type": "[3,3] sigmatropic shift"}]}

{"reactant": "COc1ccc(C[S-])cc1", "reactions_kj_mol": [{"product": "COc1ccc([CH-]S)cc1", "barrier": 219, "reaction_energy": 103, "error": 3, "type": "[1,2] hydrogen shift"}, {"product": "[CH2-]Sc1ccc(OC)cc1", "barrier": 275, "reaction_energy": 156, "error": 3, "type": "[1,2] shift of a group"}, {"product": "COc1[c-]cc(CS)cc1", "barrier": 362, "reaction_energy": 160, "error": 3, "type": "[1,5] hydrogen shift"}, {"product": "C=C=C/C=C(\\C=C/[S-])OC", "barrier": 457, "reaction_energy": 210, "error": 3}]}

{"reactant": "C=C=C(N)N.CN1CCO1", "reactions_kj_mol": [{"product": "C=C(C(=N)N)N(C)CCO", "barrier": 180, "reaction_energy": -376, "error": 9}]}